Calculated reaction energies (gas phase, no zero-point energy; products apart; closed-shell steps only)

{
 "reactant": "CC(=O)ONC(=S)Nc1ccncc1",
 "reactions_kcal_mol": [
  {
   "product": "CC(=O)O/N=C(/S)Nc1ccncc1",
   "reaction_energy": 7.8,
   "error": 1.0,
   "type": "[1,3] hydrogen shift"
  },
  {
   "product": "CC(=O)O[NH2+]/C([S-])=N/c1ccncc1",
   "reaction_energy": 24.5,
   "error": 1.0,
   "type": "[1,3] hydrogen shift"
  }
 ]
}


{
 "reactant": "CNC(=S)NSC",
 "reactions_kcal_mol": [
  {
   "product": "CN/C(S)=N\\SC",
   "reaction_energy": 16.4,
   "error": 0.5,
   "type": "[1,3] hydrogen shift"
  },
  {
   "product": "C/N=C(/S)NSC",
   "reaction_energy": 18.1,
   "error": 0.5,
   "type": "[1,3] hydrogen shift"
  },
  {
   "product": "C[NH2+]/C([S-])=N/SC",
   "reaction_energy": 25.8,
   "error": 0.5,
   "type": "[1,3] hydrogen shift"
  },
  {
   "product": "C=S.CNC(=N)S",
   "reaction_energy": 32.6,
   "error": 0.5
  },
  {
   "product": "C/N=C(\\[S-])[NH2+]SC",
   "reaction_energy": 35.8,
   "error": 0.5,
   "type": "[1,3] hydrogen shift"
  },
  {
   "product": "CNC(=N)SSC",
   "reaction_energy": -1.8,
   "error": 0.5,
   "type": "[1,3] shift of a group"
  },
  {
   "product": "C=S.CNC(N)=S",
   "reaction_energy": 19.6,
   "error": 0.5
  }
 ]
}


{
 "reactant": "Nc1ccc(NC(=S)NBr)cc1",
 "reactions_kcal_mol": [
  {
   "product": "Nc1ccc(N/C(S)=N\\Br)cc1",
   "reaction_energy": 4.8,
   "error": 0.8,
   "type": "[1,3] hydrogen shift"
  },
  {
   "product": "Nc1ccc([NH2+]/C([S-])=N/Br)cc1",
   "reaction_energy": 22.0,
   "error": 0.8,
   "type": "[1,3] hydrogen shift"
  },
  {
   "product": "Nc1ccc(/N=C(\\[S-])[NH2+]Br)cc1",
   "reaction_energy": 27.7,
   "error": 0.8,
   "type": "[1,3] hydrogen shift"
  },
  {
   "product": "NC1=CC/C(=N/C(=S)NBr)C=C1",
   "reaction_energy": 30.2,
   "error": 0.9,
   "type": "hydrogen shift"
  },
  {
   "product": "N=C1C=CC(NC(=S)NBr)=CC1",
   "reaction_energy": 28.0,
   "error": 0.8,
   "type": "hydrogen shift"
  }
 ]
}


{
 "reactant": "NCNC(=S)NCCO",
 "reactions_kcal_mol": [
  {
   "product": "NC/N=C(/S)NCCO",
   "reaction_energy": 18.6,
   "error": 0.6,
   "type": "[1,3] hydrogen shift"
  },
  {
   "product": "NCN/C(S)=N\\CCO",
   "reaction_energy": 19.6,
   "error": 0.6,
   "type": "[1,3] hydrogen shift"
  },
  {
   "product": "NC/N=C(\\[S-])[NH2+]CCO",
   "reaction_energy": 22.7,
   "error": 0.6,
   "type": "[1,3] hydrogen shift"
  },
  {
   "product": "NC[NH2+]/C([S-])=N/CCO",
   "reaction_energy": 25.2,
   "error": 0.6,
   "type": "[1,3] hydrogen shift"
  },
  {
   "product": "NC[NH2+]C1([S-])NCCO1",
   "reaction_energy": 28.4,
   "error": 0.6
  },
  {
   "product": "OCCNC1(S)NCN1",
   "reaction_energy": 34.9,
   "error": 0.6
  }
 ]
}


{
 "reactant": "NC(=S)Nc1ccc(F)cc1",
 "reactions_kcal_mol": [
  {
   "product": "[NH3+]/C([S-])=N/c1ccc(F)cc1",
   "reaction_energy": 26.8,
   "error": 0.8,
   "type": "[1,3] hydrogen shift"
  },
  {
   "product": "N=C([S-])[NH2+]c1ccc(F)cc1",
   "reaction_energy": 30.5,
   "error": 0.8,
   "type": "[1,3] hydrogen shift"
  },
  {
   "product": "N=C([S-])/[NH+]=C1/C=CC(F)=CC1",
   "reaction_energy": 48.5,
   "error": 0.8,
   "type": "[1,5] hydrogen shift"
  },
  {
   "product": "N=C1C=CC(F)=CC1.N=C=S",
   "reaction_energy": 47.2,
   "error": 0.8
  },
  {
   "product": "NC(=S)/N=C1\\C=CC(F)=CC1",
   "reaction_energy": 29.1,
   "error": 0.8,
   "type": "[1,3] hydrogen shift"
  },
  {
   "product": "NC1=N[C@@H]2C=CC(F)=C[C@@H]2S1",
   "reaction_energy": 25.0,
   "error": 0.8
  },
  {
   "product": "FC1=CC=C2NC(=S)NC2C1",
   "reaction_energy": 15.8,
   "error": 0.8
  },
  {
   "product": "N=C1N[C@@H]2C=CC(F)=C[C@H]2S1",
   "reaction_energy": 33.4,
   "error": 0.8
  }
 ]
}


{
 "reactant": "NNC(=S)NN",
 "reactions_kcal_mol": [
  {
   "product": "N/N=C(/S)NN",
   "reaction_energy": 14.2,
   "error": 0.4,
   "type": "[1,3] hydrogen shift"
  },
  {
   "product": "NNC1(S)NN1",
   "reaction_energy": 35.0,
   "error": 0.4
  }
 ]
}